Loss of methanethiol, calculated (gas phase, electronic energies; products apart; closed-shell steps only; from a machine-learned potential, ±0.6 kcal/mol)

(reaction energy, barrier; kcal/mol)
- CSC(C)(F)NB(C)C → C=C(F)NB(C)C.CS: 23.3, 62.0
- CSC1C=CNC=C1 → CS.c1ccncc1: -3.5, 47.9
- CSC(N)/C(C)=C/CO → C/C(C=N)=C\CO.CS: 16.8, 42.6
- CS[C@H](O)[C@@H]1N=CN[C@@H]1C → CS.C[C@H]1NC=N[C@H]1C=O: 15.1, 47.8
- COC(S)(C=N)SC → COC(=S)C=N.CS: 4.1, 35.0
- CSC(O)OC=C=C=C=O → CS.O=C=C=C=COC=O: 1.7, 42.3